Calculated reactions, lowest barriers found (gas phase, no zero-point energy; products apart; closed-shell steps only; machine-learned potential)

reaction, reaction energy, barrier (kcal/mol)
CC(C)(CP)C(=O)F >> CC1(C)CPC1=O.F  20.1 ± 0.6  61.3 ± 0.6
CC(C)(CP)C(=O)F >> CC(C)(C=O)CPF  -4.0 ± 0.6  64.1 ± 0.6
CC(C)(CP)C(=O)F >> CC1(C)CPC1(O)F  14.9 ± 0.6  64.9 ± 0.6
CC(C)(CP)C(=O)F >> C=C(C)C.FP.[C-]#[O+]  24.6 ± 0.6  83.1 ± 0.6
CC(C)(CP)C(=O)F >> C[C@@]1(CP)C[C@@]1(O)F  30.9 ± 0.6  96.4 ± 0.6
CC[C@@H](O)[C@](C)(C#N)CN >> C=N.CCC(O)C(C)=C=N  50.9 ± 0.7  58.6 ± 0.7
CC[C@@H](O)[C@](C)(C#N)CN >> CC(C#N)CN.CCC=O  15.4 ± 0.7  90.8 ± 0.7
CC[C@@H](O)[C@](C)(C#N)CN >> CC[C@@H](O)[C@]1(C)[C]NNC1  57.5 ± 0.7  93.1 ± 0.7
C=C=C1NCC1=O >> C#CC1=C(O)CN1  15.4 ± 0.5  53.4 ± 0.5
C=C=C1NCC1=O >> C=C=C=C=O.C=N  24.0 ± 0.5  56.2 ± 2.1
C=C=C1NCC1=O >> C=CC1=NCC1=O  -19.5 ± 0.5  64.7 ± 0.5
C=C=C1NCC1=O >> C1=CC2=C(CN2)O1  6.5 ± 0.5  77.5 ± 0.5